[R]C(C)=C=O with formic acid (addition): calculated barriers against R (gas phase, no zero-point energy; relative to separate molecules; lowest routes found; machine-learned potential)

R = mercapto: CC(S)=C=O.O=CO → CC(S)C(=O)OC=O

barrier, kcal/mol
CC(=O)OC(C)=C=O.O=CO → CC(=O)OC(C)C(=O)OC=O: 10.3 ± 0.5
CC(=C=O)CCO.O=CO → CC(CCO)C(=O)OC=O: 13.3 ± 0.4
CC(=C=O)C(C)(C)C.O=CO → CC(C(=O)OC=O)C(C)(C)C: 14.1 ± 0.4
CC=C=O.O=CO → CCC(=O)OC=O: 14.4 ± 0.3
CC(=C=O)C1CC1.O=CO → CC(C(=O)OC=O)C1CC1: 16.1 ± 0.4
CC(S)=C=O.O=CO → CC(S)C(=O)OC=O: 16.3 ± 0.6
C=CC(C)=C=O.O=CO → C=CC(C)C(=O)OC=O: 17.3 ± 0.4
CC(=C=O)c1ccncc1.O=CO → CC(C(=O)OC=O)c1ccncc1: 18.2 ± 0.9
CC(=C=O)C(=O)O.O=CO → CC(C(=O)O)C(=O)OC=O: 19.4 ± 0.4